Calculated reactions (electronic energies, gas phase; relative to separate molecules; closed-shell steps only; machine-learned potential)

reaction, barrier (kcal/mol)
F[C@]12C[C@H](NO1)S2 -> [O-]/[NH+]=C\CC(F)=S | 17.9 ± 0.5
F[C@]12C[C@H](NO1)S2 -> O=C(F)CC1NS1 | 31.3 ± 0.5
F[C@]12C[C@H](NO1)S2 -> C=C(F)ONC=S | 44.1 ± 0.6
C#N.C=C(C)COC -> CO/C=C(/C)CC=N | 34.3 ± 0.6
C#N.C=C(C)COC -> C=C(CC=N)COC | 34.3 ± 0.6
C#N.C=C(C)COC -> C=NC/C(C)=C/OC | 42.3 ± 0.6
C#N.C=C(C)COC -> C=NC/C(C)=C\OC | 43.6 ± 0.6
C/C=C/C(C)(C)CCC -> CCCC(C)(C)C1CC1 | 79.5 ± 2.0
CC/C(C)=C(\N)C(O)C=O -> CC[C@H](C)[C@@]1(N)O[C@@H]1C=O | 48.5 ± 0.7
CC/C(C)=C(\N)C(O)C=O -> CC[C@H](C)C(=[NH2+])[C@H]([O-])C=O | 54.5 ± 0.7
CC/C(C)=C(\N)C(O)C=O -> CC/C(C)=C(\N)[C@H]1O[C@@H]1O | 60.0 ± 0.7
CC/C(C)=C(\N)C(O)C=O -> CC/C(C)=C([NH3+])/C(O)=C/[O-] | 60.1 ± 0.7
CC/C(C)=C(\N)C(O)C=O -> C=C(CC)[C@]1(N)OC[C@@H]1O | 64.2 ± 0.8
CC/C(C)=C(\N)C(O)C=O -> C.C=C(C)C(=N)C(O)C=O | 76.5 ± 0.7
CC/C(C)=C(\N)C(O)C=O -> CCC(C)=C=N.O=CCO | 113.8 ± 0.7